Calculated reactions (electronic energies, gas phase; products apart, ions in contact; machine-learned potential, ±0.6 kcal/mol)

C[C:1]1(N)C=C=[N:2][CH2:3][CH2:4]1>>C/[C:1](N)=C\C#[N:2].[CH2:3]=[CH2:4]
broken C1–C4, N2–C3
barrier 22 kcal/mol, ΔE -25 kcal/mol

C[C:1]1(N)C=C=[N:2][CH2:3][CH2:4]1>>C/[C:1](N)=C/C#[N:2].[CH2:3]=[CH2:4]
broken C1–C4, N2–C3
barrier 22 kcal/mol, ΔE -27 kcal/mol

C[C:1]1([NH2:2])CC[N:4]=C=[CH:3]1>>C[C:1](CC[NH:4]C#[CH:3])=[NH:2]
broken C1–C3, N2–H5; formed N4–H5
barrier 49 kcal/mol, ΔE -2 kcal/mol

C[C:1]1([NH2:2])CCN=C=[CH:3]1>>C[C:1](CCN=C=[CH2:3])=[NH:2]
broken C1–C3, N2–H4; formed C3–H4
barrier 49 kcal/mol, ΔE -18 kcal/mol

---

CC(O)N(C)[PH:1]C=[S:2]>>CC(O)N(C)/[P:1]=C/[SH:2]
broken P1–H3; formed S2–H3
barrier 33 kcal/mol, ΔE -6 kcal/mol

C[CH:1]([OH:2])[N:3](C)PC=S>>C[CH:1]=[O:2].C[NH:3]PC=S
broken C1–N3, O2–H4; formed N3–H4
barrier 47 kcal/mol, ΔE 12 kcal/mol

CN(PC=S)[CH:2]([CH3:1])[OH:3]>>CN(PC=S)[CH:2]=[CH2:1].[OH2:3]
broken C1–H4, C2–O3; formed O3–H4
barrier 54 kcal/mol, ΔE 13 kcal/mol

CN(P[CH:2]=[S:3])C(O)[CH3:1]>>CN1P[C@@H:2]([SH:3])[CH2:1][C@H]1O
broken C1–H4; formed C1–C2, S3–H4
barrier 73 kcal/mol, ΔE -17 kcal/mol

---

C[N:1](C[OH:3])[N+:2]#N>>C[N:1]1C[OH+:3]1.N#[N:2]
broken N1–N2; formed N1–O3
barrier 20 kcal/mol, ΔE 3 kcal/mol

CN([N+]#[N:1])[CH2:2]O>>C/[N+](N=[NH:1])=[CH:2]\O
broken C2–H3; formed N1–H3
barrier 44 kcal/mol, ΔE -14 kcal/mol

OC[N:2]([CH3:1])[N+:3]#[N:4]>>OC[N:2]=[CH2:1].[N:3]#[NH+:4]
broken C1–H5, N2–N3; formed N4–H5
barrier 62 kcal/mol, ΔE 12 kcal/mol

C[N:1]([N+:2]#N)[CH2:3]O>>C/[NH+:1]=[CH:3]\O.N#[N:2]
broken N1–N2, C3–H4; formed N1–H4
barrier 70 kcal/mol, ΔE -89 kcal/mol